Calculated reactions, lowest barriers found (electronic energies, gas phase; products apart; closed-shell steps only; from a machine-learned potential, ±0.6 kcal/mol)

{
 "reactant": "C=N[C@@](C)(O)[C@@]1(C)CP1",
 "reactions_kcal_mol": [
  {
   "product": "C=N.CC(=O)C1(C)CP1",
   "barrier": 44.3,
   "reaction_energy": 10.6
  },
  {
   "product": "C=N[C@@]1(C)O[C@]1(C)CP",
   "barrier": 63.1,
   "reaction_energy": 12.6
  },
  {
   "product": "C/N=C(/C)O.C=C1CP1",
   "barrier": 63.7,
   "reaction_energy": 26.8
  },
  {
   "product": "C=NC(C)=O.CC1CP1",
   "barrier": 83.3,
   "reaction_energy": 10.8
  }
 ]
}
{
 "reactant": "C[C@@H]1NOC[C@@]1(C)NO",
 "reactions_kcal_mol": [
  {
   "product": "C/C(N)=C(\\C)NO.C=O",
   "barrier": 65.7,
   "reaction_energy": -6.2,
   "type": "loss of formaldehyde"
  },
  {
   "product": "C=C1CONC1C.NO",
   "barrier": 74.8,
   "reaction_energy": 23.9
  }
 ]
}